Easiest reactions found, calculated (gas phase, electronic energies; reactants and products apart; machine-learned potential)

Reactions of C/C(=C/O)OC(=O)S

| product | barrier (kJ/mol) | reaction energy (kJ/mol) |
|---|---|---|
| C/C(=C/O)OC(O)=S | 148 ± 2 | 36 ± 2 |
| C/C(O)=C/O.O=C=S | 159 ± 2 | -19 ± 2 |
| CC1=COC(O)(S)O1 | 175 ± 2 | 46 ± 2 |
| CC(=O)C=O.O=CS | 232 ± 2 | 70 ± 2 |

Reactions of C=C(C)C(=N)C(C)[SiH3]

| product | barrier (kJ/mol) | reaction energy (kJ/mol) |
|---|---|---|
| C=C(C)C(=[NH2+])C(C)[SiH2-] | 189 ± 2 | 120 ± 3 |
| CC(C)=C=N.CC=[SiH2] | 343 ± 2 | 225 ± 2 |
| C=C(C)C=N.C=C[SiH3] | 392 ± 9 | 110 ± 2 |
| C=C(C)C#N.CC[SiH3] | 422 ± 2 | 33 ± 2 |

Reactions of N[SiH2]CCCC1CCN=C1N

| product | barrier (kJ/mol) | reaction energy (kJ/mol) |
|---|---|---|
| N=C1NCCC1CCC[SiH2]N | 217 ± 3 | 6 ± 3 |
| N[SiH2]CCCC1=C(N)NCC1 | 376 ± 3 | 49 ± 3 |
| N=C=NCCCCCC[SiH2]N | 411 ± 3 | 82 ± 3 |
| C=NC(N)C(=C)CCC[SiH2]N | 422 ± 3 | 142 ± 3 |

Reactions of C#CCC(=C)O.CC/N=C/CO

| product | barrier (kJ/mol) | reaction energy (kJ/mol) |
|---|---|---|
| C=C(O)C/C=C/C(CO)/N=C/C | 128 ± 4 | -157 ± 4 |